Lowest calculated barriers found (gas phase, no zero-point energy; products apart; from a machine-learned potential, ±0.7 kcal/mol)

reactant: CC=C=C(C)N=N
product: CC#CCC.N#N
reaction energy: -52 kcal/mol
barrier: 14 kcal/mol

reactant: CC=C=C(C)N=N
product: C/C(=N/N)C1=CC1
reaction energy: 14 kcal/mol
barrier: 54 kcal/mol

reactant: CC=C=C(C)N=N
product: CC#C[C-](C)[NH+]=N
reaction energy: 10 kcal/mol
barrier: 69 kcal/mol

reactant: CCC(C)([SiH3])C(C)(C)C=O
product: CCC1(C)[SiH2]OCC1(C)C
reaction energy: -38 kcal/mol
barrier: 42 kcal/mol

reactant: CCC(C)([SiH3])C(C)(C)C=O
product: C/C=C(/C)[SiH3].CC(C)=CO
reaction energy: 23 kcal/mol
barrier: 53 kcal/mol

reactant: CCC(C)([SiH3])C(C)(C)C=O
product: CCC(C)[SiH2]C(C)(C)C=O
reaction energy: -12 kcal/mol
barrier: 80 kcal/mol

reactant: CCC(C)([SiH3])C(C)(C)C=O
product: C.CCC(C)([SiH3])C(C)=C=O
reaction energy: 16 kcal/mol
barrier: 88 kcal/mol

reactant: C=C=C(C#CCC)C(O)(F)F
product: C=C=C(C#CCC)C(=O)F.F
reaction energy: 2 kcal/mol
barrier: 42 kcal/mol

reactant: C=C=C(C#CCC)C(O)(F)F
product: C=CC1(C#CCC)OC1(F)F
reaction energy: 7 kcal/mol
barrier: 52 kcal/mol

reactant: C=C=C(C#CCC)C(O)(F)F
product: C#CC(=C=CCC)C(O)(F)F
reaction energy: 2 kcal/mol
barrier: 68 kcal/mol